Loss of acetylene, calculated reaction energy (gas phase, electronic energies; products apart; closed-shell steps only; from a machine-learned potential)

reaction energy in kcal/mol
C=CC(C=O)/C=C/C(F)F → C#C.O/C=C\C=C\C(F)F: 40.0 ± 0.7
C=C=C=C(C#CF)C=C → C#C.C=C=C=C=C=CF: 33.0 ± 0.7
C=CC(C=C)C=O → C#C.C=C/C=C\O: 41.0 ± 0.3
C=CC(C=O)SC → C#C.CS/C=C/O: 46.4 ± 0.5
C=CC(C=O)CC → C#C.CC/C=C/O: 46.4 ± 0.3
C=CC(C=O)C(C)(C)C → C#C.CC(C)(C)/C=C/O: 45.1 ± 0.4
C=CC(C=O)CC#N → C#C.N#CC/C=C/O: 46.8 ± 0.6
C=CC(C=O)CN → C#C.NC/C=C/O: 47.2 ± 0.5
C=CC(C)(F)C(N)=S → C#C.C/C(F)=C(/N)S: 57.4 ± 0.6
C=CC(C=O)CCl → C#C.O/C=C\CCl: 45.1 ± 0.5
C=CCC(=O)Br → C#C.C=C(O)Br: 57.8 ± 0.4
C#CC(C)(CCC)OCC → C#C.C=C(CCC)OCC: 21.9 ± 0.4